[1,5] shift of a group, calculated reaction energy and barrier (electronic energies, gas phase; closed-shell steps only)

reaction energy, barrier in eV
CCO/C(F)=C\C=O | CCO/C=C\C(=O)F | -0.55 ± 0.02 | 1.91 ± 0.02
C=CC1=CC=CC1N | C=CC1=CC(N)C=C1 | +0.05 ± 0.02 | 2.10 ± 0.02
C=NC(=C=NCC)/C=C/C | C/C=C/C(C#N)=N/CCC | -1.49 ± 0.03 | 1.78 ± 0.09
C=NC1=C(SC#N)SSC1 | N#CC/N=C1/CSSC1=S | -0.49 ± 0.03 | 1.24 ± 0.03
O=C(F)N=C=NCO | N#C/N=C(/F)OCO | +0.27 ± 0.02 | 1.78 ± 0.02
N#C/N=C\N1C=COC1 | C1=N/C=C\OC/N=C/N=1 | +1.91 ± 0.03 | 3.58 ± 0.03
C=C1N=CSC1O | OC1C/C1=N/C=S | +1.95 ± 0.02 | 2.61 ± 0.02
CCC1C=NC=C(C)O1 | CCC1(C)C=NC=CO1 | +0.07 ± 0.03 | 2.80 ± 0.09
C[C@@H]1C[C@]12C=CC=[O+]2 | CC1CC2=CC=C[O+]21 | +1.17 ± 0.01 | 1.19 ± 0.01
N#COC(Cl)=C=NC=C=O | N#COC#C/N=C/C(=O)Cl | +0.21 ± 0.03 | 2.76 ± 0.03
C=N/C(O)=C(/O)CO | C=C(O)/C(O)=N\CO | -0.29 ± 0.03 | 2.07 ± 0.03
CC1=C(F)C(Br)=C2CC2C1 | C=C1C(Br)=C(F)[C@@]2(C)C[C@@H]12 | -0.90 ± 0.03 | 1.05 ± 0.03